Loss of ammonia, calculated barrier and reaction energy (gas phase, electronic energies; products apart; closed-shell steps only; ±0.6 kcal/mol)

(barrier, reaction energy; kcal/mol)
C/C=C(O)\C(C)=C\CN>>C=CC(=C)/C(O)=C\C.N  54.3  12.4
CC(NCN)C(=O)CS>>C=NC(C)C(=O)CS.N  54.6  17.2
CC1=C(C=N)CNC1(C)N>>CC1=NCC(C=N)=C1C.N  57.0  3.2
N[C@@]12CNO[C@]1(N)N[SiH2]C2>>N.NC12CNOC1=N[SiH2]C2  58.1  16.8
N[C@@H]1C=C[C@@H](N)C1>>N.NC1=CC=CC1  58.8  5.3
CC1(C)C(O)CC1(N)N>>CC1(C)C(N)=CC1O.N  71.1  16.0